Lowest calculated barriers found (gas phase, no zero-point energy; relative to separate molecules; machine-learned potential, ±4 kJ/mol)

reaction, barrier, reaction energy (kJ/mol)
C=NC1C=NC1.CO/C=C1\CO1>>CO[C@H](C/N=C1\C=NC1)[C@@H]1CO1  142  -169